Calculated reactions, lowest barriers found (electronic energies, gas phase; products apart, ions in contact; closed-shell steps only)

From C=C(C)C1(N)CC(=O)O1

| product | barrier (kcal/mol) | reaction energy (kcal/mol) |
|---|---|---|
| C=C(C)C(=C)N.O=C=O | 16.7 ± 0.6 | -10.5 ± 0.6 |
| C=C(C)C(=O)CC(N)=O | 55.3 ± 0.6 | -13.8 ± 0.6 |

From C=C/C=C/BC(F)CON

| product | barrier (kcal/mol) | reaction energy (kcal/mol) |
|---|---|---|
| C=C[C@@H](N)[C@H]1B[C@@H](F)CO1 | 58.5 ± 2.1 | -30.6 ± 0.7 |
| C=C/C=C/B/C=C\ON.F | 60.1 ± 0.7 | +1.0 ± 0.7 |
| C=CC1[NH2+]C1[BH-]1OCC1F | 64.9 ± 2.1 | -24.2 ± 0.7 |
| C=C[C@@H]1CB1[C@@H](F)CON | 66.1 ± 0.7 | +20.0 ± 0.7 |

From C[SH+]CN

| product | barrier (kcal/mol) | reaction energy (kcal/mol) |
|---|---|---|
| CSC[NH3+] | 17.0 ± 0.3 | -13.2 ± 0.3 |
| C[NH2+]CS | 51.7 ± 0.3 | -11.5 ± 0.3 |
| C=[S+]CN.[H][H] | 71.3 ± 0.3 | +40.5 ± 0.3 |
| C.[NH2+]=CS | 71.9 ± 0.3 | -4.5 ± 0.3 |